Easiest reactions found, calculated (gas phase, no zero-point energy; reactants and products apart; closed-shell steps only)

reactant: C#CC(C)CC.CO[SiH](C)S
product: C=C(S[Si@H](C)OC)[C@H](C)CC
barrier: 201 ± 3 kJ/mol
reaction energy: -144 ± 3 kJ/mol

reactant: C#CC(C)CC.CO[SiH](C)S
product: CC[C@H](C)/C=C/S[Si@@H](C)OC
barrier: 222 ± 3 kJ/mol
reaction energy: -133 ± 3 kJ/mol

reactant: C#CC(C)CC.CO[SiH](C)S
product: C#C[C@H](C)[C@H](C)[Si@](C)(S)OC.[H][H]
barrier: 315 ± 3 kJ/mol
reaction energy: 27 ± 3 kJ/mol

reactant: O/N=C(/C=S)OC#CF
product: F/C=C1/ON=C(C=S)O1
barrier: 157 ± 3 kJ/mol
reaction energy: -246 ± 3 kJ/mol

reactant: C=C=CO[C@H]1N[C@@H]1S
product: C=C=COC(N)C=S
barrier: 135 ± 2 kJ/mol
reaction energy: -63 ± 2 kJ/mol

reactant: C=C=CO[C@H]1N[C@@H]1S
product: C=C=CO[CH-]/[NH+]=C\S
barrier: 228 ± 9 kJ/mol
reaction energy: 92 ± 2 kJ/mol

reactant: C=C=CO[C@H]1N[C@@H]1S
product: C=C=COC/N=C/S
barrier: 299 ± 3 kJ/mol
reaction energy: -66 ± 2 kJ/mol

reactant: C[C@]1(N)NC(N)=C[C@@H]1N
product: CC1=NC(N)=CC1N.N
barrier: 196 ± 3 kJ/mol
reaction energy: 43 ± 3 kJ/mol

reactant: C[C@]1(N)NC(N)=C[C@@H]1N
product: C[C@@]1(N)[C@@H](N)[C@@H]1C(=N)N
barrier: 211 ± 3 kJ/mol
reaction energy: 47 ± 3 kJ/mol

reactant: C[C@]1(N)NC(N)=C[C@@H]1N
product: C[C@]1(N)[NH2+]C([NH-])=C[C@@H]1N
barrier: 234 ± 3 kJ/mol
reaction energy: 133 ± 3 kJ/mol

reactant: C[C@]1(N)NC(N)=C[C@@H]1N
product: C.NC1=CC(N)C(N)=N1
barrier: 365 ± 3 kJ/mol
reaction energy: 18 ± 3 kJ/mol

reactant: C=C(S)/C=C\C(BC)NN
product: C=C(S)/C=C/[BH-](C)/C=[NH+]/N
barrier: 159 ± 3 kJ/mol
reaction energy: 2 ± 3 kJ/mol

reactant: CC1CC(C)(C)P1ON
product: C=CCC(C)(C)PON
barrier: 222 ± 3 kJ/mol
reaction energy: 51 ± 3 kJ/mol

reactant: CC1CC(C)(C)P1ON
product: C=CC.CC(C)=PON
barrier: 260 ± 3 kJ/mol
reaction energy: 113 ± 3 kJ/mol

reactant: CC1CC(C)(C)P1ON
product: CC1=PC(C)(C)C1.NO
barrier: 275 ± 3 kJ/mol
reaction energy: 127 ± 3 kJ/mol

reactant: C=C=CC(=C=N)CN
product: C=C=CC(=C)C#N.N
barrier: 140 ± 3 kJ/mol
reaction energy: -47 ± 2 kJ/mol

reactant: C=C=CC(=C=N)CN
product: C=C/C=C(\C#N)CN
barrier: 150 ± 2 kJ/mol
reaction energy: -169 ± 2 kJ/mol

reactant: C=C=CC(=C=N)CN
product: CC1=CC1(C#N)CN
barrier: 170 ± 2 kJ/mol
reaction energy: -41 ± 2 kJ/mol

reactant: C=C=CC(=C=N)CN
product: C=C=CC1(CN)C=N1
barrier: 264 ± 2 kJ/mol
reaction energy: 71 ± 2 kJ/mol

reactant: OCCNC([SiH3])C[SiH3]
product: OCC[NH2+]C([SiH2-])C[SiH3]
barrier: 237 ± 2 kJ/mol
reaction energy: 171 ± 2 kJ/mol

reactant: OCCNC([SiH3])C[SiH3]
product: NCCO.[SiH3]/C=C/[SiH3]
barrier: 256 ± 2 kJ/mol
reaction energy: 57 ± 2 kJ/mol

reactant: OCCNC([SiH3])C[SiH3]
product: CCNC([SiH3])C[SiH2]O
barrier: 309 ± 2 kJ/mol
reaction energy: -178 ± 2 kJ/mol

reactant: OCCNC([SiH3])C[SiH3]
product: C=CNC([SiH3])C[SiH3].O
barrier: 316 ± 2 kJ/mol
reaction energy: 33 ± 2 kJ/mol

reactant: OCCNC([SiH3])C[SiH3]
product: C=NC([SiH3])C[SiH3].CO
barrier: 350 ± 9 kJ/mol
reaction energy: 88 ± 2 kJ/mol

reactant: CC[C@H](C)[C@@](C)(Br)[SiH2]O
product: CC[C@H](C)[C@@H](C)[Si@@H](O)Br
barrier: 165 ± 3 kJ/mol
reaction energy: -149 ± 3 kJ/mol

reactant: CC[C@H](C)[C@@](C)(Br)[SiH2]O
product: Br.C=C([SiH2]O)C(C)CC
barrier: 175 ± 3 kJ/mol
reaction energy: 91 ± 3 kJ/mol

reactant: CC[C@H](C)[C@@](C)(Br)[SiH2]O
product: C=C(Br)C(C)CC.O[SiH3]
barrier: 319 ± 3 kJ/mol
reaction energy: 138 ± 3 kJ/mol

reactant: CC[C@H](C)[C@@](C)(Br)[SiH2]O
product: CC[C@H](C)[C@@H](C)[Br+][SiH2][O-]
barrier: 324 ± 3 kJ/mol
reaction energy: 124 ± 3 kJ/mol

reactant: N[C@H](O)[C@H](F)OC1=NC1
product: N.O=CC(F)OC1=NC1
barrier: 180 ± 3 kJ/mol
reaction energy: 76 ± 3 kJ/mol

reactant: N[C@H](O)[C@H](F)OC1=NC1
product: N=CC(F)OC1=NC1.O
barrier: 264 ± 3 kJ/mol
reaction energy: 73 ± 3 kJ/mol

reactant: CCS/C(F)=C(\C)C=O
product: CCSC1(F)OC=C1C
barrier: 199 ± 3 kJ/mol
reaction energy: 100 ± 3 kJ/mol

reactant: CCS/C(F)=C(\C)C=O
product: C=C.CC(C=O)C(F)=S
barrier: 200 ± 3 kJ/mol
reaction energy: 100 ± 3 kJ/mol

reactant: CCS/C(F)=C(\C)C=O
product: C/C(=C/O)[C@]1(F)S[C@@H]1C
barrier: 258 ± 3 kJ/mol
reaction energy: 16 ± 3 kJ/mol

reactant: CCS/C(F)=C(\C)C=O
product: C=C(C=O)C(F)=S.CC
barrier: 278 ± 9 kJ/mol
reaction energy: 89 ± 3 kJ/mol

reactant: CCS/C(F)=C(\C)C=O
product: CC(=C=S)C=O.CCF
barrier: 326 ± 3 kJ/mol
reaction energy: 86 ± 3 kJ/mol

reactant: CC#CSC=C(Br)Br
product: C=C=C1SC1C(Br)Br
barrier: 243 ± 2 kJ/mol
reaction energy: 8 ± 2 kJ/mol

reactant: CC#CSC=C(Br)Br
product: Br.CC#CSC#CBr
barrier: 317 ± 2 kJ/mol
reaction energy: 161 ± 3 kJ/mol

reactant: CC#CSC=C(Br)Br
product: C#CC.S=C=C(Br)Br
barrier: 344 ± 9 kJ/mol
reaction energy: 122 ± 2 kJ/mol